Partners for COC(=O)CS(=O)(=O)Cl: lowest computed barriers found (gas phase, electronic energies; relative to the pair in contact; products in contact; machine-learned potential, ±0.8 kcal/mol)

- acetate → CC(=O)O.CO/C([O-])=C/S(=O)(=O)Cl (barrier 0.5 kcal/mol, reaction energy -15.0 kcal/mol)
- methanethiolate → CO/C([O-])=C/S(=O)(=O)Cl.CS (barrier 1.4 kcal/mol, reaction energy -16.3 kcal/mol)
- cyanomethanide → C=C=N.CO/C([O-])=C/S(=O)(=O)Cl (barrier 3.7 kcal/mol, reaction energy -10.3 kcal/mol)
- nitronium → CO[N+](=O)[O-].O=S(=O)(Cl)CC#[O+] (barrier 11.8 kcal/mol, reaction energy 2.3 kcal/mol)
- chloride → COC(=O)CCl.O=S([O-])Cl (barrier 14.6 kcal/mol, reaction energy -14.0 kcal/mol)
- azide ion → COC(=O)CN=[N+]=[N-].O=S([O-])Cl (barrier 15.0 kcal/mol, reaction energy -26.5 kcal/mol)
- methoxymethyl cation → C=O.COC(=O)CS(=O)(Cl)=[O+]C (barrier 54.3 kcal/mol, reaction energy 17.5 kcal/mol)